Easiest reactions found, calculated (gas phase, electronic energies; products apart; ±0.7 kcal/mol)

# N[C@H]1CCN(O)[C@@](O)(Cl)S1
* NC(S)CCN(O)C(=O)Cl, ΔE -2.9 kcal/mol   Ea = 51.4 kcal/mol
* N/C=C/CN(O)C(O)(S)Cl, ΔE +20.3 kcal/mol   Ea = 51.4 kcal/mol
* NC1CCN(C(O)(O)Cl)S1, ΔE -30.3 kcal/mol   Ea = 63.9 kcal/mol
* NC(CCNO)SC(=O)Cl, ΔE -0.5 kcal/mol   Ea = 65.5 kcal/mol
* N[C@H]1CC=N[C@@](O)(Cl)S1.O, ΔE -21.0 kcal/mol   Ea = 70.2 kcal/mol  (loss of water)